Easiest reactions found, calculated (electronic energies, gas phase; products apart; from a machine-learned potential)

{"reactant": "O/N=C1/ON[C@@H]2N[C@]12Br", "reactions_kcal_mol": [{"product": "N=C1/C(=N\\O)ONC1Br", "barrier": 27, "reaction_energy": -22, "error": 1}, {"product": "N=C/N=C(Br)/C(O)=N\\O", "barrier": 27, "reaction_energy": -50, "error": 2}, {"product": "NC1(Br)C=NO/C1=N/O", "barrier": 59, "reaction_energy": -32, "error": 1}, {"product": "NC1NOC(N=O)=C1Br", "barrier": 59, "reaction_energy": 1, "error": 2}, {"product": "Br.O/N=C1/ONC2N=C12", "barrier": 75, "reaction_energy": 47, "error": 1, "type": "loss of hydrogen bromide"}]}